Loss of water: 7 computed examples (gas phase, electronic energies; products apart; closed-shell steps only; from a machine-learned potential)

(reaction energy, barrier; kJ/mol)
CC[C@H](O)[C@@H]1C=C1N | C/C=C\C1C=C1N.O | 60 ± 2 | 308 ± 2
C=C(C)C(O)(CCCO)OC | C=CCC(O)(OC)C(=C)C.O | 49 ± 2 | 293 ± 2
CS[C@H](O)/C=C/[C@H](S)C(C)=O | CSC=C=CC(S)C(C)=O.O | 108 ± 3 | 321 ± 3
CN(C)CC(=O)C(=O)O | CN1CC(=O)C(=O)C1.O | 74 ± 3 | 363 ± 3
CC1=C[C@](N)(O)[C@@H]2[C@@H](S)[C@H]12 | CC1=CC(=N)[C@@H]2[C@@H](S)[C@H]12.O | 32 ± 3 | 214 ± 3
CC1(O)CCCN1O | C=C1CCCN1O.O | 80 ± 2 | 315 ± 2
CO/C(=C\CO)N=O | C=C=C(N=O)OC.O | 113 ± 9 | 319 ± 9